Lowest calculated barriers found (electronic energies, gas phase; products apart; closed-shell steps only; from a machine-learned potential)

reactant: COCC(C)CN(C)O
product: C/N=C/C(C)COC.O
barrier: 2.64 ± 0.03 eV
reaction energy: -0.99 ± 0.03 eV

reactant: COCC(C)CN(C)O
product: COCC(C)C[NH+](C)[O-]
barrier: 3.22 ± 0.03 eV
reaction energy: 0.62 ± 0.03 eV


reactant: S=C(Cl)C1(Cl)CSC1
product: S=C(Cl)C1(CCl)CS1
barrier: 1.84 ± 0.02 eV
reaction energy: -0.15 ± 0.02 eV

reactant: S=C(Cl)C1(Cl)CSC1
product: ClC1=C(Cl)SCSC1
barrier: 2.00 ± 0.09 eV
reaction energy: -0.40 ± 0.02 eV

reactant: S=C(Cl)C1(Cl)CSC1
product: ClSC(Cl)=C1CSC1
barrier: 2.14 ± 0.09 eV
reaction energy: 0.28 ± 0.02 eV

reactant: S=C(Cl)C1(Cl)CSC1
product: ClC1(Cl)SC12CSC2
barrier: 2.22 ± 0.02 eV
reaction energy: 0.25 ± 0.02 eV

reactant: S=C(Cl)C1(Cl)CSC1
product: [S-]CC1(Cl)C[S+]=C1Cl
barrier: 2.36 ± 0.09 eV
reaction energy: 1.91 ± 0.09 eV

reactant: S=C(Cl)C1(Cl)CSC1
product: Cl[C@@]12CSC[C@]1(Cl)S2
barrier: 2.47 ± 0.09 eV
reaction energy: -0.57 ± 0.02 eV

reactant: S=C(Cl)C1(Cl)CSC1
product: Cl.S=C(Cl)C1=CSC1
barrier: 2.54 ± 0.03 eV
reaction energy: 0.37 ± 0.02 eV

reactant: S=C(Cl)C1(Cl)CSC1
product: Cl[C@]12CS[C@@]1(Cl)SC2
barrier: 2.75 ± 0.09 eV
reaction energy: 0.00 ± 0.02 eV


reactant: COC(C)(CCl)[SiH2]C
product: COC(C)(Cl)C[SiH2]C
barrier: 1.84 ± 0.03 eV
reaction energy: -0.51 ± 0.02 eV

reactant: COC(C)(CCl)[SiH2]C
product: CO[SiH2]C(C)(C)CCl
barrier: 2.41 ± 0.03 eV
reaction energy: -1.41 ± 0.02 eV

reactant: COC(C)(CCl)[SiH2]C
product: CO.C[SiH2]/C(C)=C/Cl
barrier: 2.71 ± 0.02 eV
reaction energy: 0.42 ± 0.02 eV


reactant: CCC(O)(OC)C(C)C
product: CCC(=O)C(C)C.CO
barrier: 1.87 ± 0.02 eV
reaction energy: 0.41 ± 0.02 eV

reactant: CCC(O)(OC)C(C)C
product: CCC(O)=C(C)C.CO
barrier: 2.96 ± 0.02 eV
reaction energy: 0.91 ± 0.02 eV

reactant: CCC(O)(OC)C(C)C
product: CC.COC(=O)C(C)C
barrier: 3.41 ± 0.02 eV
reaction energy: -0.17 ± 0.02 eV

reactant: CCC(O)(OC)C(C)C
product: CCC.CCC(=O)OC
barrier: 3.56 ± 0.02 eV
reaction energy: -0.14 ± 0.02 eV


reactant: CN/N=C(\Cl)C(=S)CN
product: C=N.CN/N=C(\Cl)[C]S
barrier: 2.81 ± 0.03 eV
reaction energy: 3.07 ± 0.03 eV

reactant: CN/N=C(\Cl)C(=S)CN
product: C/N=N/C(Cl)=C(/S)CN
barrier: 3.02 ± 0.03 eV
reaction energy: 0.42 ± 0.03 eV

reactant: CN/N=C(\Cl)C(=S)CN
product: C=N.CNNC(Cl)=C=S
barrier: 3.17 ± 0.09 eV
reaction energy: 2.37 ± 0.03 eV


reactant: CN/C(C)=C(/N)CC(C)CBr
product: C/C=C\Br.C=C(N)C(C)NC
barrier: 2.75 ± 0.03 eV
reaction energy: 1.13 ± 0.03 eV

reactant: CN/C(C)=C(/N)CC(C)CBr
product: C=C(N)C(C)NC.C=CCBr
barrier: 2.81 ± 0.03 eV
reaction energy: 1.17 ± 0.03 eV

reactant: CN/C(C)=C(/N)CC(C)CBr
product: CN[C@@]1(C)N[C@H]1C[C@H](C)CBr
barrier: 3.27 ± 0.03 eV
reaction energy: 0.49 ± 0.03 eV

reactant: CN/C(C)=C(/N)CC(C)CBr
product: C.CN=C=C(N)CC(C)CBr
barrier: 4.38 ± 0.09 eV
reaction energy: 1.12 ± 0.03 eV


reactant: C[C@@H]1C[C@@H]2[C@@H](NC[C@H]2C)N1
product: C[C@@H]1C[C@@H]([C@H](C)CN)C=N1
barrier: 2.36 ± 0.03 eV
reaction energy: 0.39 ± 0.03 eV

reactant: C[C@@H]1C[C@@H]2[C@@H](NC[C@H]2C)N1
product: C[C@@H]1CN=C[C@H]1C[C@@H](C)N
barrier: 2.41 ± 0.03 eV
reaction energy: 0.36 ± 0.03 eV

reactant: C[C@@H]1C[C@@H]2[C@@H](NC[C@H]2C)N1
product: C=CC[C@H]1[C@H](C)CN[C@H]1N
barrier: 3.20 ± 0.03 eV
reaction energy: 0.79 ± 0.03 eV

reactant: C[C@@H]1C[C@@H]2[C@@H](NC[C@H]2C)N1
product: C[C@@H]1C[C-]2[C@H](C)C[NH2+][C@H]2N1
barrier: 4.07 ± 0.03 eV
reaction energy: 3.50 ± 0.03 eV

reactant: C[C@@H]1C[C@@H]2[C@@H](NC[C@H]2C)N1
product: C/C=N/[C@@H]1NC[C@@H](C)[C@@H]1C
barrier: 4.44 ± 0.03 eV
reaction energy: 0.48 ± 0.03 eV

reactant: C[C@@H]1C[C@@H]2[C@@H](NC[C@H]2C)N1
product: C[C@H]1CC[C@@H](C)/N=C\NC1
barrier: 4.45 ± 0.03 eV
reaction energy: 0.39 ± 0.03 eV

reactant: C[C@@H]1C[C@@H]2[C@@H](NC[C@H]2C)N1
product: C[C@H]1CC[C@@H](C)/N=C/NC1
barrier: 4.70 ± 0.03 eV
reaction energy: 1.04 ± 0.03 eV


reactant: CNCCN=O
product: C=NC.C=NO
barrier: 1.30 ± 0.02 eV
reaction energy: 0.27 ± 0.02 eV

reactant: CNCCN=O
product: C/N=C/CNO
barrier: 1.60 ± 0.02 eV
reaction energy: -0.44 ± 0.02 eV

reactant: CNCCN=O
product: C/[NH+]=C/CN[O-]
barrier: 1.78 ± 0.02 eV
reaction energy: 1.22 ± 0.09 eV

reactant: CNCCN=O
product: CNC/C=N/O
barrier: 2.67 ± 0.02 eV
reaction energy: -0.66 ± 0.02 eV